Computed reactions and their energies (electronic energies, gas phase; products apart; ±0.02 eV)

reaction, reaction energy (eV)
ClCC1=CCCC=N1 -> ClCC1=NCCC=C1 | -0.03
ClCC1=CCCC=N1 -> ClCC1=NC=CCC1 | -0.07
ClCC1=CCCC=N1 -> C=C1N=CCCC1Cl | -0.08
ClCC1=CCCC=N1 -> C=C/N=C(\C=C)CCl | 0.91
ClCC1=CCCC=N1 -> C=C1C=CCC=N1.Cl | 0.50
ClCC1=CCCC=N1 -> ClCC1=N[C@@H]2C[C@@H]2C1 | 0.35
ClCC1=CCCC=N1 -> ClCC1=NC[C@@H]2C[C@H]12 | 0.33
ClCC1=CCCC=N1 -> Cl/C=C1/CCCC=N1 | 0.03
O=C1N[C@@H]1[C@@H]1CC1=S -> N=CC1CC1=S.[C-]#[O+] | -0.75
O=C1N[C@@H]1[C@@H]1CC1=S -> O=C1NC1/C=C/C=S | -0.88
O=C1N[C@@H]1[C@@H]1CC1=S -> OC1=N[C@@H]1[C@@H]1CC1=S | 0.32
CC(=O)N1SSCNC1O -> C=[NH+]C(O)N(S[S-])C(C)=O | 1.13
CC(=O)N1SSCNC1O -> CC(=O)N(C=O)SSCN | 0.01
CC(=O)N1SSCNC1O -> CC(=O)N1C=NCSS1.O | 0.59
C1NO[C@@H]2C[Si@H]12 -> O=CC[SiH]1CN1 | -2.52
C1NO[C@@H]2C[Si@H]12 -> ONC[SiH]1C=C1 | 0.09